Calculated reactions, lowest barriers found (gas phase, electronic energies; products apart)

# C=C(C)OC(C)CS

| product | barrier (kcal/mol) | reaction energy (kcal/mol) |
|---|---|---|
| CC1CSC(C)(C)O1 | 39.3 ± 0.6 | -17.7 ± 0.6 |
| C/C=C\S.CC(C)=O | 49.0 ± 0.6 | 5.4 ± 0.6 |
| C/C=C/S.CC(C)=O | 49.0 ± 0.6 | 5.8 ± 0.6 |
| C=CCS.CC(C)=O | 49.4 ± 0.6 | 7.8 ± 0.6 |
| CC(=O)CC(C)CS | 72.1 ± 2.1 | -17.1 ± 0.6 |
| C=C(C)OC(=C)C.S | 76.5 ± 0.7 | 20.6 ± 0.6 |
| C=C(C)OCC.C=S | 86.2 ± 0.6 | 28.9 ± 0.6 |

# C=CC(O)(C=O)C(=O)/N=N\C

| product | barrier (kcal/mol) | reaction energy (kcal/mol) |
|---|---|---|
| C=CC(O)(C=O)/C(O)=N/N=C | 34.8 ± 0.8 | -12.3 ± 0.8 |
| C=CC(=O)C=O.CNN=C=O | 37.1 ± 0.8 | 3.9 ± 0.8 |
| C=CC(O)(C=O)C(C)=O.N#N | 55.0 ± 0.8 | -63.4 ± 0.8 |
| C=C=C(O)C=O.CNN=C=O | 55.4 ± 0.8 | 19.5 ± 0.8 |